Addition, calculated reaction energy (gas phase, electronic energies; relative to separate molecules; closed-shell steps only; ±0.8 kcal/mol)

(reaction energy; kcal/mol)
CC(F)C(F)=S.N#COC(N)=O → C/C(F)=C(/F)SC(=N)OC(N)=O: -15.8
Br.C=NCCC#N → C=NCCC(=N)Br: -5.1
C=C1OC12CC2.CC(=C=O)PO → CC(=C=O)POC1(C)OC12CC2: -31.4
C=NCCCO.c1ccoc1 → OCC/C=N/CC1C=COC1: -8.0
C/N=C/C(=O)O.OC(O)C1NO1 → C/N=C/C(O)(O)N1OC1C(O)O: -1.2
C/N=C/CO.Cl → CN(Cl)CCO: +15.0